Partners for CC(N)=C=O: lowest computed barriers found (gas phase, no zero-point energy; relative to separate molecules; from a machine-learned potential, ±0.5 kcal/mol)

| partner | products | barrier (kcal/mol) | reaction energy (kcal/mol) |
|---|---|---|---|
| ozone | CC1(N)OOOC1=O | 1 | -84 |
| hydrogen fluoride | CC(N)C(=O)F | 28 | -35 |
| pyridine | C/C(N)=C(\[O-])[n+]1ccccc1 | 4 | -2 |
| hydroxyborane | BC(C)(N)C(=O)O | 5 | -7 |
| water | CC(N)=C(O)O | 32 | -21 |
| nitrone | C/C(N)=C1/OCN(C)O1 | 3 | -28 |